Ring closure (ring of 5), calculated (gas phase, electronic energies; closed-shell steps only)

barrier, reaction energy in kcal/mol
- CC#CCC(=O)[O-] → CC1=[C-]CC(=O)O1: 23.5 ± 0.3, 19.1 ± 0.3
- C#CN(N)C=C=C → C=C1C=[C-][N+](N)=C1: 24.0 ± 0.5, -16.3 ± 0.5
- C#CCC(=O)[O-] → O=C1C[C-]=CO1: 26.1 ± 0.2, 20.9 ± 0.3
- C#CN1CC=CSC1=C → [C-]1=CCC2=[N+]1CC=CS2: 33.4 ± 0.6, 2.5 ± 0.6
- C=CC(=S)C#N → [S-]C1=CC[N+]#C1: 69.2 ± 2.0, 59.4 ± 2.0